Isomers, calculated energies in kJ/mol (electronic energies, gas phase; best shapes found; from a machine-learned potential, ±3 kJ/mol)

C=C=C(/C=N/CO)CC < C=C=C(/C=N\CO)CC < C=NCC1(CC)CC1=O < C=C=C(CC)CN1CO1
0, 19, 21, 202

CN1CC(N)=CC(C)(N=O)N1 < C/N=N/C(C)(CC(C)=N)N=O < C=C(N)CC(C)(N=O)/N=N/C
0, 28, 42

CNC(C)C=C(C)C < C=C(CC)C(C)NC < CN[C@@H](C)[C@H]1C[C@H]1C
0, 6, 37

CC[Si]1(C)CCCCC1 < C/C=[Si](/C)CCCCC < C=[Si](CC)CCCCC
0, 194, 198